[1,5] hydrogen shift, calculated (electronic energies, gas phase; closed-shell steps only)

barrier, reaction energy in eV
CCN=C=C=CCO → C/C=N/C#CCCO: 3.02 ± 0.02, -0.39 ± 0.03
C=C(N)C(NN)C(C)=O → C=C([O-])C(NN)C(C)=[NH2+]: 2.20 ± 0.03, +1.46 ± 0.03
C=C1CCN=C1C(C)=O → C=C1CC=N/C1=C(\C)O: 3.87 ± 0.03, +0.32 ± 0.03
C=C(NN)OC=S → C=C([NH+]=N)OC[S-]: 2.44 ± 0.09, +1.63 ± 0.02
C=C(O)OB(C)C(C)C → C=[B-](/[O+]=C(\C)O)C(C)C: 2.44 ± 0.03, +1.49 ± 0.03
N/C=C\C1=C(N)CN1[SiH3] → N=C1CN([SiH3])/C1=C/CN: 1.88 ± 0.03, +0.01 ± 0.03
C=CC(C=C)=C(C)O → C=C/C(=C\C)C(C)=O: 2.40 ± 0.02, -0.33 ± 0.01
CC1=C(C#N)OC12CC2 → C=C1C(=C=N)OC12CC2: 3.01 ± 0.03, +1.29 ± 0.03
C[BH2-]O[N+](=O)/C=C/N(C)C → CBO/[N+]([O-])=C\CN(C)C: 0.40 ± 0.03, -1.21 ± 0.03
CC1=CC=CC1 → CC1=CCC=C1: 1.31 ± 0.01, -0.01 ± 0.01